[1,5] hydrogen shift, calculated barrier (gas phase, no zero-point energy; closed-shell steps only; ±2 kJ/mol)

barrier in kJ/mol
C=C1C=C(C)C=C1C=S → CC1=C=C(C=S)C(C)=C1: 538
CN(S)CC(O)=C=N → CN([S-])CC(=[OH+])C=N: 147
C=C=C=CS → CC#CC=S: 183
NCC1=NN=CC1 → NCC1C=CN=N1: 133
C=C(CC=S)C(=O)C#CC → C=C=C=C(O)C(=C)CC=S: 256
C=NC/C(C#CC)=C/CO → C=NCC(=C=CC)/C=C/O: 201
C/C(=C/N=C(/C)N)SS → CC(=[NH2+])N/C=C(/C)S[S-]: 35
O=COCc1ccco1 → O=CO/C=C1/C=CCO1: 377
C=NC#C/N=C\C → C=CN=C=CN=C: 198
CC1=C(/N=C\Cl)CC=C1 → CC1=CCC=C1/N=C\Cl: 132